Easiest reactions found, calculated (electronic energies, gas phase; products apart; machine-learned potential, ±0.4 kcal/mol)

**CBOC(C)=O**

| product | barrier (kcal/mol) | reaction energy (kcal/mol) | kind |
|---|---|---|---|
| CB=O.CC=O | 47.3 | 7.6 | loss of acetaldehyde |
| B=O.CC(C)=O | 67.0 | 15.3 | loss of acetone |
| C=C=O.CBO | 69.4 | 30.2 | loss of ketene |
| C=C(O)OBC | 74.4 | 22.0 | [1,3] hydrogen shift |